Lowest calculated barriers found (gas phase, no zero-point energy; relative to the pair in contact; products in contact; from a machine-learned potential, ±0.04 eV)

Reactions of C=[N+]([O-])[O-].c1ccc(CC2CO2)cc1
* O=[N+]([O-])CCC([O-])Cc1ccccc1, Ea = 0.84 eV, ΔE -1.06 eV
* C=CC[O-].C=[N+]([O-])Oc1ccccc1, Ea = 3.44 eV, ΔE +1.29 eV